Easiest reactions found, calculated (electronic energies, gas phase; products apart, ions in contact; closed-shell steps only; machine-learned potential)

{"reactant": "C#CCC[SH+]C(C)(C)C", "reactions_kcal_mol": [{"product": "C=C=C.C=[S+]C(C)(C)C", "barrier": 26.9, "reaction_energy": 23.1, "error": 0.6}, {"product": "C#CCC[SH+]CC(C)C", "barrier": 44.1, "reaction_energy": 3.6, "error": 0.6}, {"product": "C.C#CCC[S+]=C(C)C", "barrier": 60.8, "reaction_energy": 13.7, "error": 0.6, "type": "loss of methane"}, {"product": "C=C1CC1[SH+]C(C)(C)C", "barrier": 80.9, "reaction_energy": 4.9, "error": 0.6}]}


{"reactant": "C#COCC(C)(N)SCCP", "reactions_kcal_mol": [{"product": "C#COCC(C)(N)S.C=CP", "barrier": 74.8, "reaction_energy": 23.9, "error": 0.8}]}


{"reactant": "CO/C(Cl)=C(\\F)CN", "reactions_kcal_mol": [{"product": "C=[O+][C-](Cl)C(F)CN", "barrier": 64.3, "reaction_energy": 40.4, "error": 0.6, "type": "[1,4] hydrogen shift"}, {"product": "CC(F)(CN)C(=O)Cl", "barrier": 71.0, "reaction_energy": -35.2, "error": 0.6, "type": "[1,3] shift of a group"}, {"product": "C=C(F)C(N)(Cl)OC", "barrier": 72.3, "reaction_energy": -9.6, "error": 2.1, "type": "[1,3] shift of a group"}, {"product": "CO[C@H](Cl)[C@@]1(F)CN1", "barrier": 77.2, "reaction_energy": 3.2, "error": 0.6}, {"product": "COC(Cl)=C=CN.F", "barrier": 80.1, "reaction_energy": 18.4, "error": 0.6, "type": "loss of hydrogen fluoride"}]}


{"reactant": "COC(Cl)(OC)C1CO1", "reactions_kcal_mol": [{"product": "COC1(OC)OCC1Cl", "barrier": 32.9, "reaction_energy": -9.9, "error": 0.6}, {"product": "COC1(OC)OC1CCl", "barrier": 40.7, "reaction_energy": -4.1, "error": 0.7}, {"product": "COC(Cl)(OC)C(C)=O", "barrier": 64.0, "reaction_energy": -24.9, "error": 2.1}, {"product": "COC(Cl)(CC=O)OC", "barrier": 65.1, "reaction_energy": -24.0, "error": 2.1}, {"product": "COC.O=C(Cl)C1CO1", "barrier": 68.5, "reaction_energy": 7.4, "error": 0.6}]}